Calculated reaction energies (gas phase, no zero-point energy; reactants and products apart; closed-shell steps only; machine-learned potential)

C/C=C(/Cl)SC(C)C

| product | reaction energy (kcal/mol) | kind |
|---|---|---|
| C=CC.CCC(=S)Cl | 20.9 ± 0.6 | loss of propene |
| C=CC(=S)Cl.CCC | 19.6 ± 0.6 |  |


C=C1N/C1=C/C.OCC(S)CS

| product | reaction energy (kcal/mol) | kind |
|---|---|---|
| C=C1N[C@H]1[C@@H](C)OC[C@H](S)CS | -23.6 ± 0.8 | addition |


C=C1CCC1(C)N=O

| product | reaction energy (kcal/mol) | kind |
|---|---|---|
| CC1=C(CN=O)CC1 | 2.5 ± 0.6 | [1,3] shift of a group |
| C#CCC/C(C)=N/O | -8.4 ± 0.6 |  |
| C=C1CC=C1C.N=O | 29.7 ± 2.1 |  |


SN(S)O/C=C/Br

| product | reaction energy (kcal/mol) | kind |
|---|---|---|
| S.S=NO/C=C/Br | 3.6 ± 0.5 | loss of hydrogen sulfide |


CC[C@H](C)C[C@](N)(P)[SiH2]S

| product | reaction energy (kcal/mol) | kind |
|---|---|---|
| CCC(C)CC(=N)[SiH2]S.P | 17.5 ± 0.7 |  |
| CC[C@H](C)C[C@@H](P)[Si@H](N)S | -34.2 ± 0.7 |  |
| CCC(C)CC(N)=P.[SiH3]S | 18.2 ± 0.7 |  |
| CCC(C)CC([SiH2]S)=[PH2]N | 5.2 ± 0.7 | [1,2] shift of a group |
| CCC(C)C.NC(=P)[SiH2]S | 8.0 ± 0.7 |  |


CCOC(C)(S)C=S

| product | reaction energy (kcal/mol) | kind |
|---|---|---|
| CCO[C@]1(C)S[C@@H]1S | -3.9 ± 0.6 |  |
| CC(=S)C=S.CCO | 11.9 ± 0.6 | loss of ethanol |
| C=C(S)C=S.CCO | 12.4 ± 0.6 | loss of ethanol |
| C=C.CC(O)(S)C=S | 15.8 ± 0.6 | loss of ethylene |
| CC(S)=C=S.CCO | 20.3 ± 0.6 | loss of ethanol |